Easiest reactions found, calculated (electronic energies, gas phase; relative to separate molecules; products apart, ions in contact; from a machine-learned potential, ±0.6 kcal/mol)

Start: OOC[SiH3]

| product | reaction energy (kcal/mol) | barrier (kcal/mol) | kind |
|---|---|---|---|
| C=O.O[SiH3] | -74 | 28 | loss of formaldehyde |
| C1OO[SiH2]1.[H][H] | 9 | 51 | loss of hydrogen |
| C[SiH2]OO | -42 | 62 |  |

* * *

Start: BC(C)CF.CC(C)(C)CF

| product | reaction energy (kcal/mol) | barrier (kcal/mol) | kind |
|---|---|---|---|
| CC(BF)CF.CC(C)(C)C | -55 | 33 |  |

* * *

Start: CC(N)(O)SC(=O)ON

| product | reaction energy (kcal/mol) | barrier (kcal/mol) | kind |
|---|---|---|---|
| CC(=[NH2+])O.NOC([O-])=S | 4 | 15 | dissociation |
| CC(=N)O.NOC(O)=S | 17 | 16 |  |
| CC(N)=O.NOC(=O)S | 1 | 19 |  |
| CC1(O)NC(=O)S1.NO | 15 | 55 |  |